Computed reactant, transition state and product (gas phase, electronic energies; ±0.03 eV)

CSC1=C(C)C(=N)O1 → CSC(=O)C(C)=C=N (ring opening)

15
reactant, positions in Å
C -2.784 -0.243 -0.949
S -1.531 -1.358 -0.282
C -0.242 -0.247 -0.064
C 1.029 -0.233 0.394
C 2.023 -1.171 0.969
C 1.021 1.190 0.061
N 1.771 2.188 0.107
O -0.348 1.114 -0.420
H -2.440 0.199 -1.878
H -3.657 -0.863 -1.136
H -3.028 0.531 -0.228
H 2.860 -0.607 1.373
H 2.413 -1.857 0.217
H 1.591 -1.762 1.775
H 1.302 3.016 -0.251

15
transition state, 0.32 eV above the reactant
C -2.799 -0.383 -0.947
S -1.422 -1.318 -0.257
C -0.265 -0.038 -0.115
C 1.028 -0.105 0.372
C 1.911 -1.170 0.926
C 1.265 1.259 0.153
N 1.937 2.268 0.171
O -0.511 1.187 -0.474
H -2.512 0.056 -1.897
H -3.604 -1.098 -1.092
H -3.108 0.395 -0.257
H 2.809 -0.723 1.350
H 2.220 -1.883 0.163
H 1.408 -1.720 1.721
H 1.621 3.173 -0.129

15
product, -0.86 eV relative to the reactant
C -2.762 -0.696 -0.931
S -1.207 -1.252 -0.224
C -0.348 0.306 -0.282
C 1.022 0.240 0.256
C 1.613 -1.018 0.837
C 1.705 1.372 0.206
N 2.376 2.372 0.036
O -0.866 1.308 -0.723
H -2.596 -0.295 -1.926
H -3.407 -1.569 -0.978
H -3.206 0.067 -0.300
H 2.627 -0.832 1.182
H 1.648 -1.810 0.090
H 1.025 -1.375 1.681
H 2.355 3.081 0.762

Bond lengths, start to saddle to product (Å; atoms in order): C6-O8 1.45, 1.88, 2.73


C=CC(OC#N)C(C)=O → CC(=O)/C=C\CN=C=O ([3,3] sigmatropic shift)

16
reactant, positions in Å
C 0.689 -1.854 -0.909
C 0.036 -0.768 -1.315
C -0.895 0.046 -0.467
O -0.723 1.476 -0.752
C 0.494 1.885 -0.893
N 1.572 2.294 -1.021
C -0.758 -0.241 1.027
C 0.063 0.686 1.871
O -1.304 -1.231 1.455
H 1.321 -2.394 -1.598
H 0.593 -2.242 0.094
H 0.134 -0.417 -2.335
H -1.931 -0.129 -0.747
H 1.070 0.781 1.461
H 0.101 0.299 2.884
H -0.378 1.683 1.868

16
transition state, 0.85 eV above the reactant
C 1.199 -0.947 -0.955
C -0.105 -0.806 -1.357
C -1.059 -0.228 -0.516
O -0.446 1.705 -0.616
C 0.760 1.594 -0.787
N 1.883 1.243 -0.953
C -1.070 -0.432 0.983
C -0.217 0.371 1.917
O -1.845 -1.279 1.365
H 1.963 -1.245 -1.655
H 1.473 -0.959 0.088
H -0.339 -0.872 -2.410
H -2.044 -0.031 -0.914
H 0.801 0.491 1.552
H -0.227 -0.105 2.892
H -0.642 1.373 1.991

16
product, -1.09 eV relative to the reactant
C 1.290 -0.384 -0.932
C -0.147 -0.576 -1.316
C -1.166 -0.796 -0.480
O 0.526 3.059 -0.532
C 1.034 2.022 -0.712
N 1.674 1.019 -0.914
C -1.119 -0.909 1.011
C -0.430 0.163 1.815
O -1.715 -1.821 1.545
H 1.935 -0.883 -1.652
H 1.507 -0.820 0.042
H -0.356 -0.541 -2.379
H -2.150 -0.977 -0.893
H 0.627 0.241 1.567
H -0.543 -0.056 2.871
H -0.881 1.130 1.583

Changing bonds at start, saddle and product (Å; atoms numbered as listed): C3-O4 1.47, 2.03, 4.21; C1-N6 4.24, 2.29, 1.45